Calculated reactions, lowest barriers found (gas phase, electronic energies; reactants and products apart; closed-shell steps only)

Start: O=C[C@H]1NC[C@]1(F)Br
→ C=N.O=C/C=C(\F)Br: Ea = 250 ± 9 kJ/mol   energy change 70 ± 2 kJ/mol  (retro-[2+2] cycloaddition)
→ Br.O=CC1=C(F)CN1: Ea = 261 ± 2 kJ/mol   energy change 101 ± 2 kJ/mol  (loss of hydrogen bromide)
→ N=CC(F)(Br)/C=C\O: Ea = 270 ± 9 kJ/mol   energy change -27 ± 2 kJ/mol
→ Br.O=CC1NC=C1F: Ea = 273 ± 2 kJ/mol   energy change 113 ± 2 kJ/mol  (loss of hydrogen bromide)
→ F.O=CC1NC=C1Br: Ea = 297 ± 2 kJ/mol   energy change 72 ± 2 kJ/mol  (loss of hydrogen fluoride)
→ O=C[C@]1(F)CN[C@H]1Br: Ea = 308 ± 3 kJ/mol   energy change -2 ± 2 kJ/mol

* * *

Start: COc1ccoc1SC
→ COC1=CCOC12CS2: Ea = 309 ± 3 kJ/mol   energy change 37 ± 3 kJ/mol
→ CO/C=C\C(=C=S)OC: Ea = 359 ± 9 kJ/mol   energy change 156 ± 3 kJ/mol

* * *

Start: BrC1=NC=NC1.BrC1CC=CS1
→ Br[C@H]1C[C@@H]2[C@H](S1)N1C=N[C@@]2(Br)C1: Ea = 91 ± 4 kJ/mol   energy change -47 ± 4 kJ/mol  ([4+2] cycloaddition)
→ Br[C@H]1C[C@H]2[C@@H](S1)[C@@]1(Br)CN2C=N1: Ea = 106 ± 4 kJ/mol   energy change -63 ± 4 kJ/mol  ([4+2] cycloaddition)
→ Br[C@H]1C[C@@H]2[C@H](S1)[C@]1(Br)CN2C=N1: Ea = 114 ± 4 kJ/mol   energy change -49 ± 4 kJ/mol  ([4+2] cycloaddition)
→ Brc1cncn1[C@H]1CC[C@@H](Br)S1: Ea = 124 ± 4 kJ/mol   energy change -132 ± 4 kJ/mol  (addition)